Isomers by computed energy, kcal/mol (electronic energies, gas phase; best shapes found; from a machine-learned potential, ±0.6 kcal/mol)

CC1=NP(C)(=N)OC1C  0.0
CC1=NP(C)NOC1C  59.1
C=C1NP(C)NOC1C  63.5
CC1=NP(C)[NH+]([O-])C1C  76.3
C/P=N\OC(C)C(C)=N  80.7
C/P=N/OC(C)C(C)=N  81.5
C=PNOC(C)C(C)=N  87.6